Loss of ethane, calculated (gas phase, no zero-point energy; products apart; closed-shell steps only)

(reaction energy, barrier; kcal/mol)
CC[SiH]1C=CCN1O | CC.On1ccc[siH]1 | 35.9 ± 0.6 | 79.3 ± 0.6
CCC(C)CC(O)(O)CC | CC.CCC(C)CC(=O)O | -3.6 ± 0.4 | 79.9 ± 0.4
CCC(C)(O)/C=C/O | CC.CC(=O)/C=C/O | 5.6 ± 0.3 | 83.8 ± 0.3
CCOC(C)[S+]1[BH2-]S1 | CC.CC(=O)[S+]1[BH2-]S1 | 2.2 ± 0.6 | 86.9 ± 0.6
C/C=C/C(O)(Cl)CC | C/C=C/C(=O)Cl.CC | 5.9 ± 0.6 | 89.8 ± 0.6
CC/C(C)=C(/F)C(N)CC | CC.CC/C(C)=C(/F)C=N | 16.4 ± 0.7 | 104.8 ± 0.7